Easiest reactions found, calculated (gas phase, no zero-point energy; reactants and products apart; closed-shell steps only; machine-learned potential)

reaction, barrier, reaction energy (kcal/mol)
CN[C@@]12CC[C@@H](C[C@@H]1NO)C2 >> CN[C@@]12CC[C@@H](CC1=N)C2.O  62.0 ± 0.8  -28.0 ± 0.8
CN[C@@]12CC[C@@H](C[C@@H]1NO)C2 >> CC[C@@]1(NC)CC=C[C@@H]1NO  86.8 ± 2.1  12.5 ± 0.8
CN[C@@]12CC[C@@H](C[C@@H]1NO)C2 >> CN[C@]1(/C=N\O)CC[C@@H](C)C1  94.8 ± 0.8  2.5 ± 0.8
CN[C@@]12CC[C@@H](C[C@@H]1NO)C2 >> C/N=C1/CC[C@H](C)C[C@@H]1NO  98.2 ± 0.8  6.3 ± 0.8
CN[C@@]12CC[C@@H](C[C@@H]1NO)C2 >> CC[C@@H]1C/C(=N\C)[C@@H](NO)C1  99.8 ± 0.8  5.0 ± 0.8
C=C(C)C(=C=CN)NO >> C=C(C)C(/C=C/N)=[NH+]/[O-]  16.6 ± 0.7  -24.5 ± 0.6
C=C(C)C(=C=CN)NO >> C#C/C(NO)=C(/C)CN  63.4 ± 0.7  5.4 ± 0.6
C=C(C)C(=C=CN)NO >> CC(C)=C1/C(=C/N)N1O  64.4 ± 2.1  12.2 ± 0.7
CNCO[C@@]1(C)C[C@H]1O >> C=C(C)C=O.CNCO  49.5 ± 0.6  -6.6 ± 0.6
CNCO[C@@]1(C)C[C@H]1O >> C=C1CC1O.CNCO  76.7 ± 0.6  29.4 ± 0.6
CNCO[C@@]1(C)C[C@H]1O >> CNCOC1(C)C=C1.O  76.7 ± 0.6  34.6 ± 0.6
CCC1=CC[C@@H](F)[C@]1(C)NC >> C=N.CCC1=C(C)C(F)CC1  50.2 ± 0.8  15.2 ± 0.8
CCC1=CC[C@@H](F)[C@]1(C)NC >> CCC1=CCC(F)=C1C.CN  70.7 ± 0.8  16.9 ± 0.8
CCC1=CC[C@@H](F)[C@]1(C)NC >> C=C1C(CC)=CCC1F.CN  71.1 ± 0.8  17.5 ± 0.8
CCC1=CC[C@@H](F)[C@]1(C)NC >> CC[C@@]12CC[C@@H](F)[C@]1(C)N2C  73.5 ± 0.8  8.0 ± 0.8
CCC1=CC[C@@H](F)[C@]1(C)NC >> CC[C@H]1[C@H]2C[C@@H](F)[C@]1(C)N2C  76.0 ± 2.1  15.8 ± 0.8
CCC1=CC[C@@H](F)[C@]1(C)NC >> CCC(=C/CCF)/C(C)=N/C  101.2 ± 0.8  13.3 ± 0.8
CSC(=O)CC1CC=C1C >> C=C/C(C)=C/CC(=O)SC  36.2 ± 0.7  -7.8 ± 0.7
CSC(=O)CC1CC=C1C >> C=C/C(C)=C\CC(=O)SC  40.8 ± 0.7  -7.4 ± 0.7
CCC(O)NP.ClC1=NCBC1 >> CCC(O)[NH+]=[PH2][BH-]1CN=C(Cl)C1  0.9 ± 0.8  -24.8 ± 0.8
CCC(O)NP.ClC1=NCBC1 >> CCC(O)NP.ClC1=[NH+]C=[BH-]C1  40.8 ± 0.8  11.3 ± 0.8
C=CN1C=CNC1 >> C=N/C=C\N=C/C  49.6 ± 0.6  6.4 ± 0.5
C=CN1C=CNC1 >> C#C.C1=NCNC1  74.5 ± 0.5  32.4 ± 0.5
CC/C=C/SCCC >> C=CC.CCCC=S  48.0 ± 0.6  22.9 ± 0.6